Easiest reactions found, calculated (electronic energies, gas phase; reactants and products apart; ±0.8 kcal/mol)

{"reactant": "C=CN(S)C=C.OC1=C(S)C1", "reactions_kcal_mol": [{"product": "C=CN(S)[C@H](C)[C@@]1(O)CC1=S", "barrier": 14, "reaction_energy": -40, "type": "addition"}, {"product": "C=CN(S)[C@H](C)[C@]1(O)CC1=S", "barrier": 14, "reaction_energy": -39, "type": "addition"}, {"product": "C=C/[N+]([S-])=C/C.OC1=C(S)C1", "barrier": 15, "reaction_energy": -2}, {"product": "C=CN(S)CCC1(O)CC1=S", "barrier": 28, "reaction_energy": -38, "type": "addition"}, {"product": "C=CN(S)[C@H](C)[C@@]1(O)C=C1S", "barrier": 30, "reaction_energy": -32, "type": "addition"}]}